Calculated relative energies of isomers, kJ/mol (gas phase, no zero-point energy; best shapes found; ±2 kJ/mol)

C1[SiH2]S[C@@H]2CPC[C@@H]12 < C[SiH2]SC1CC=PC1 < C[SiH2]SC1C=CPC1
0, 57, 63